Computed reactions and their energies (gas phase, no zero-point energy; products apart; from a machine-learned potential, ±3 kJ/mol)

Start: CSC1=C2COC(=O)C21

| product | reaction energy (kJ/mol) |
|---|---|
| C=C1C=C1SC.O=C=O | -50 |
| C.O=C1OC=C2C(=S)C12 | 83 |